Calculated relative energies of isomers, kJ/mol (electronic energies, gas phase; best shapes found; ±3 kJ/mol)

CCC(=O)O/C(=C\O)CCl  0
C=C(OC)OC(C=O)CCl  134
C=C(OC)O/C(=C\O)CCl  154
C=C(OC)OC(=C)C(O)Cl  158